Lowest calculated barriers found (gas phase, electronic energies; reactants and products apart; closed-shell steps only; machine-learned potential)

**O=N/C(S)=C1\CO1**

| product | barrier (kJ/mol) | reaction energy (kJ/mol) | kind |
|---|---|---|---|
| O=C1CON=C1S | 81 ± 2 | -226 ± 2 | [1,5] shift of a group |

* * *

**C=C(C)C(C)(OC)SC=O**

| product | barrier (kJ/mol) | reaction energy (kJ/mol) | kind |
|---|---|---|---|
| CO/C(C)=C(/C)COC=S | 127 ± 3 | 34 ± 3 | [3,3] sigmatropic shift |
| C=C1C[C@@H](O)S[C@]1(C)OC | 173 ± 3 | -32 ± 3 |  |
| C=O.CC(C)=C(C)SC=O | 200 ± 3 | 27 ± 3 | loss of formaldehyde |
| C=C(C)C(=C)SC=O.CO | 281 ± 3 | 58 ± 3 | loss of methanol |

* * *

**C=C(O)ON=C=CC**

| product | barrier (kJ/mol) | reaction energy (kJ/mol) | kind |
|---|---|---|---|
| C=C=O.CC=C=[NH+][O-] | 114 ± 2 | 139 ± 2 | loss of ketene |
| C=C=O.CCC#[N+][O-] | 195 ± 2 | 9 ± 2 | loss of ketene |

* * *

**C=C[C@@]1(N)O[C@H]1N**

| product | barrier (kJ/mol) | reaction energy (kJ/mol) | kind |
|---|---|---|---|
| C=CC(=N)C(N)O | 118 ± 2 | -53 ± 2 |  |
| C=CC(N)(O)C=N | 129 ± 2 | -44 ± 2 |  |
| C/C=C(/N)OC=N | 229 ± 9 | -51 ± 2 |  |

* * *

**CO/C(N)=N\N=C(\N)O**

| product | barrier (kJ/mol) | reaction energy (kJ/mol) | kind |
|---|---|---|---|
| CO/C(N)=[NH+]\N=C(\N)[O-] | 44 ± 3 | 26 ± 3 | [1,4] hydrogen shift |
| C[N+](/N=C(/N)[O-])=C(\N)O | 226 ± 3 | -32 ± 3 | [1,4] shift of a group |
| CO.N=C=N/N=C(/N)O | 238 ± 3 | 120 ± 3 | loss of methanol |

* * *

**CC(CN(C)C)OC(=O)CS(C)=O**

| product | barrier (kJ/mol) | reaction energy (kJ/mol) | kind |
|---|---|---|---|
| CC(CN(C)C)O/C([O-])=C/[S+](C)O | 196 ± 4 | 76 ± 4 | [1,3] hydrogen shift |

* * *

**C=C(C)C(=O)C(C)(N)N**

| product | barrier (kJ/mol) | reaction energy (kJ/mol) | kind |
|---|---|---|---|
| CC(=N)N.CC(C)=C=O | 241 ± 3 | 58 ± 3 |  |
| C=C(C)C(=O)C(C)=N.N | 258 ± 3 | 50 ± 3 | loss of ammonia |
| C=C(C)[C@@]1(O)N[C@@]1(C)N | 266 ± 3 | 86 ± 3 |  |
| CC1(C)NC(C)(N)C1=O | 283 ± 9 | 15 ± 3 |  |

* * *

**CN1CCC(=N)C1(O)F**

| product | barrier (kJ/mol) | reaction energy (kJ/mol) | kind |
|---|---|---|---|
| CN1CCC(=N)C1=O.F | 80 ± 3 | -25 ± 3 | loss of hydrogen fluoride |
| CNCCC(=N)C(=O)F | 246 ± 3 | 22 ± 3 |  |
| CN1CC[C@@]2(N)O[C@@]12F | 289 ± 3 | 77 ± 3 |  |
| CN(CCC=N)C(=O)F | 326 ± 3 | -27 ± 3 |  |
| C/N=C(/O)C(=N)CCF | 432 ± 3 | 59 ± 3 |  |

* * *

**CC1(F)CBC1.O=C=C1OCP1**

| product | barrier (kJ/mol) | reaction energy (kJ/mol) | kind |
|---|---|---|---|
| CC1(F)CBO/C(=C2/OCP2)C1 | 42 ± 4 | -377 ± 4 |  |
| C[C@@]1(F)CBCC(=O)[C@@]12OCP2 | 210 ± 4 | -287 ± 4 |  |

* * *

**C/C(O)=C(\C)C1(O)C=C1O**

| product | barrier (kJ/mol) | reaction energy (kJ/mol) | kind |
|---|---|---|---|
| C/C(O)=C(C)/C(O)=C/[C]O | 124 ± 2 | -8 ± 2 | ring opening |
| C/C(O)=C(\C)C(O)C=C=O | 262 ± 2 | -145 ± 2 |  |

* * *

**CC(=O)OC(C)CBr**

| product | barrier (kJ/mol) | reaction energy (kJ/mol) | kind |
|---|---|---|---|
| C=CCBr.CC(=O)O | 215 ± 2 | 77 ± 2 | loss of acetic acid |
| C/C=C\Br.CC(=O)O | 218 ± 2 | 73 ± 2 | loss of acetic acid |
| Br.C=C(C)OC(C)=O | 267 ± 2 | 90 ± 2 | loss of hydrogen bromide |
| CC(=O)CBr.C[C]O | 435 ± 2 | 333 ± 2 |  |

* * *

**FC1=NOCO1.O=CC=C=S**

| product | barrier (kJ/mol) | reaction energy (kJ/mol) | kind |
|---|---|---|---|
| FC12OC=CC(=S)N1OCO2 | 65 ± 3 | -144 ± 3 | [4+2] cycloaddition |
| FC1(OC=C=C=S)NOCO1 | 111 ± 3 | 9 ± 3 | addition |
| O=C[C@@H]1C(=S)N2OCO[C@@]12F | 141 ± 4 | -73 ± 3 | [2+2] cycloaddition |
| O/C=C\C(=S)C1ON=C(F)O1 | 173 ± 3 | -117 ± 3 | addition |